Computed reactions and their energies (electronic energies, gas phase; products apart; ±0.4 kcal/mol)

Start: CCC(=O)C(C)(CC)CO
- C=O.CC/C(C)=C(/O)CC: energy change 32.5 kcal/mol  (loss of formaldehyde)
- C/C=C(\O)C(C)(CC)CO: energy change 13.7 kcal/mol  ([1,3] hydrogen shift)
- C=O.CCC(=O)C(C)CC: energy change 20.6 kcal/mol  (loss of formaldehyde)